Partners for O=Cc1ccccc1: lowest computed barriers found (gas phase, no zero-point energy; relative to separate molecules; ±0.02 eV)

| partner | products | barrier (eV) | reaction energy (eV) |
|---|---|---|---|
| hydrogen chloride | OC(Cl)c1ccccc1 | 0.87 | -0.28 |
| cyclopentadiene | OC(c1ccccc1)C1C=CC=C1 | 1.17 | -0.51 |
| isoprene | C=CC(=C)CC(O)c1ccccc1 | 1.29 | -0.42 |
| silane | [SiH3]OCc1ccccc1 | 1.59 | -1.61 |
| furan | O=CC1=CC=C[C@H]2[C@@H]1[C@H]1C=C[C@@H]2O1 | 1.60 | 0.74 |
| water | OC(O)c1ccccc1 | 1.66 | -0.28 |